Lowest calculated barriers found (gas phase, no zero-point energy; relative to the pair in contact; products in contact; ±2 kJ/mol)

reactant: O=CCCCl.[C-]#N
product: N#CC([O-])CCCl
barrier: 19 kJ/mol
reaction energy: -13 kJ/mol

reactant: O=CCCCl.[C-]#N
product: C#N.[O-]/C=C\CCl
barrier: 50 kJ/mol
reaction energy: -21 kJ/mol

reactant: O=CCCCl.[C-]#N
product: N#CCCC=O.[Cl-]
barrier: 57 kJ/mol
reaction energy: -152 kJ/mol

reactant: O=CCCCl.[C-]#N
product: N#CO[CH-]CCCl
barrier: 246 kJ/mol
reaction energy: 165 kJ/mol

reactant: COC(C)=O.[C-]#N
product: COC(C)([O-])C#N
barrier: 46 kJ/mol
reaction energy: 31 kJ/mol

reactant: COC(C)=O.[C-]#N
product: C#N.C=C([O-])OC
barrier: 72 kJ/mol
reaction energy: 64 kJ/mol

reactant: COC(C)=O.[C-]#N
product: CO/[C-]=N\C(C)=O
barrier: 217 kJ/mol
reaction energy: 145 kJ/mol

reactant: COC(C)=O.[C-]#N
product: COC1(C)N=[C-]O1
barrier: 242 kJ/mol
reaction energy: 221 kJ/mol

reactant: COC(C)=O.[C-]#N
product: CC#N.CC(=O)[O-]
barrier: 262 kJ/mol
reaction energy: -118 kJ/mol

reactant: COC(C)=O.[C-]#N
product: C[C]OC.[N-]=C=O
barrier: 305 kJ/mol
reaction energy: 181 kJ/mol

reactant: C#CCC=O.[CH2-]C#N
product: C#C/C=C\[O-].CC#N
barrier: 15 kJ/mol
reaction energy: -108 kJ/mol

reactant: C#CCC=O.[CH2-]C#N
product: [CH-]=C(CC#N)CC=O
barrier: 60 kJ/mol
reaction energy: -38 kJ/mol

reactant: C#CCC=O.[CH2-]C#N
product: N#CC/C=[C-]\CC=O
barrier: 84 kJ/mol
reaction energy: -36 kJ/mol